Loss of hydrogen sulfide: 12 computed examples (electronic energies, gas phase; products apart; closed-shell steps only; from a machine-learned potential)

barrier, reaction energy in kJ/mol
SCCC/C=C/CCl>>C=CC/C=C/CCl.S  310 ± 2  +87 ± 2
COC(C)(O)S>>COC(C)=O.S  124 ± 2  -31 ± 2
C=C(C)C(O)(S)CCCN>>C=C(C)/C(O)=C/CCN.S  230 ± 3  +66 ± 3
C[C@]1(S)CCO[C@H]1S>>CC1=CCOC1S.S  284 ± 2  +73 ± 2
COC(O)(S)Cc1ccc(F)cc1>>COC(=O)Cc1ccc(F)cc1.S  131 ± 4  -22 ± 4
COC(O)(S)CCl>>COC(=O)CCl.S  139 ± 2  -11 ± 2
NC/N=C(\O)S>>NCN=C=O.S  212 ± 2  +11 ± 2
C=C(S)/C(=N\O)C(C)=O>>C=C=C(N=O)C(C)=O.S  243 ± 3  +211 ± 3
C[C@]1(S)CCO[C@H]1S>>C=C1CCOC1S.S  284 ± 9  +87 ± 2
SC1CCO1>>C1=COC1.S  266 ± 1  +114 ± 1
SCCC(CS)CS>>C=CC(CS)CS.S  316 ± 2  +87 ± 2
SCCC(CS)CS>>C=C(CS)CCS.S  314 ± 2  +74 ± 2